Lowest calculated barriers found (gas phase, electronic energies; products apart; closed-shell steps only; machine-learned potential)

product, barrier, reaction energy (kJ/mol)

**CO[C@]1(N=O)O[C@H](Cl)[C@H]1SC**
CO/C(=C/SC)N=O.O=CCl	184 ± 9	+24 ± 3


**CON(C)CN(S)C(=O)F**
CO[N+](C)(S)C/N=C(\[O-])F	202 ± 3	+156 ± 3
C=NCN(S)C(=O)F.CO	242 ± 3	-63 ± 3
C/N=C/N(S)C(=O)F.CO	258 ± 3	-86 ± 3
CNC(OC)N(S)C(=O)F	379 ± 3	-150 ± 3